Isomers, calculated energies in eV (electronic energies, gas phase; best shapes found; ±0.03 eV)

C#CCC(C#N)S(C)(=O)=O < CS1(=O)=C(C#N)CC=CO1 < C=C1CC(C#N)S(=C)(=O)O1 < C#CCC(C#N)S(=C)(=O)O < C=C=COS(C)(=O)=CC#N
0.00, 0.81, 0.96, 1.97, 2.14

---

N#C[C@H]1CSC[C@@H]1O < CSC/C(C#N)=C\O < CSCC(C#N)C=O < CSCC1(C=O)C=N1
0.00, 0.51, 0.60, 2.11

---

CC(=O)CC/C(F)=N/N < C=C(O)CC/C(F)=N/N < CC1(O)CC=C(F)N1N < CC(=O)C/C=C(/F)NN < CC1(O)CCC(F)=[N+]1[NH-]
0.00, 0.48, 0.50, 0.69, 0.98

---

O=C=C(CCO)C(=O)S < O=C=CC(=S)OCCO < O=C=CC1(S)OCCO1 < O=C=C=C(S)OCCO
0.00, 0.53, 0.78, 1.37

---

CC(C)(P)C(=O)F < CC1(C)POC1F < CC1(C)PC1(O)F
0.00, 0.43, 1.01

---

C=C(C(=O)CC)C(C)(C)F < C=C/C(O)=C(\C)C(C)(C)F < C=C(/C(O)=C/C)C(C)(C)F < CC1CC(C(C)(C)F)=C1O < C/C=C(\O)[C@]1(C)C[C@]1(C)F
0.00, 0.29, 0.38, 0.55, 0.81